Substituent effects on [R]C=CN=[N+]=[N-] (ring closure (ring of 5)), computed (gas phase, electronic energies; lowest routes found; machine-learned potential)

R = methylsulfinyl: CS(=O)/C=C/N=[N+]=[N-] → CS(=O)C1C=NN=N1

| R | barrier (kJ/mol) | reaction energy (kJ/mol) |
|---|---|---|
| dimethylamino | 120 ± 3 | -17 ± 2 |
| 4-methoxyphenyl | 124 ± 4 | -17 ± 4 |
| phenyl | 126 ± 3 | -16 ± 3 |
| 4-fluorophenyl | 126 ± 4 | -15 ± 4 |
| 4-chlorophenyl | 126 ± 4 | -14 ± 4 |
| acetamido | 126 ± 3 | -16 ± 3 |
| 4-(trifluoromethyl)phenyl | 127 ± 4 | -12 ± 4 |
| 4-cyanophenyl | 128 ± 4 | -10 ± 4 |
| 2-furyl | 128 ± 3 | -2 ± 3 |
| hydroxy | 129 ± 2 | -16 ± 2 |
| bromo | 133 ± 2 | -20 ± 2 |
| acetyl | 134 ± 2 | -9 ± 2 |
| isopropyl | 134 ± 2 | -34 ± 2 |
| hydroxymethyl | 134 ± 2 | -33 ± 2 |
| 2-oxopropyl | 134 ± 3 | -36 ± 3 |
| chloro | 135 ± 2 | -13 ± 2 |
| tert-butyl | 135 ± 3 | -35 ± 3 |
| chloromethyl | 135 ± 2 | -24 ± 2 |
| aminomethyl | 136 ± 2 | -35 ± 2 |
| carboxymethyl | 136 ± 3 | -32 ± 3 |
| trifluoromethoxy | 136 ± 3 | -11 ± 3 |
| H | 136 ± 1 | -29 ± 2 |
| fluoro | 137 ± 2 | -14 ± 2 |
| methoxycarbonyl | 138 ± 3 | 5 ± 3 |
| cyanomethyl | 142 ± 2 | -22 ± 2 |
| difluoromethyl | 143 ± 2 | -19 ± 2 |
| trifluoromethyl | 143 ± 3 | -10 ± 3 |
| carbamoyl | 144 ± 2 | -18 ± 2 |
| methylsulfinyl | 153 ± 2 | -19 ± 2 |